Easiest reactions found, calculated (gas phase, no zero-point energy; relative to separate molecules; products in contact)

Reactant: CN(C)/C=C/c1ccncc1.O=[O+][O-]
Product: CN(C)[C@H]1OOO[C@@H]1c1ccncc1
Barrier: -17 ± 4 kJ/mol
Reaction energy: -221 ± 4 kJ/mol

Reactant: CN(C)/C=C/c1ccncc1.O=[O+][O-]
Product: C=[N+](C)/C=C/c1ccncc1.[O-]OO
Barrier: 74 ± 9 kJ/mol
Reaction energy: 33 ± 9 kJ/mol

Reactant: CN(C)/C=C/c1ccncc1.O=[O+][O-]
Product: C[N+](C)=C=Cc1ccncc1.[O-]OO
Barrier: 103 ± 9 kJ/mol
Reaction energy: 82 ± 9 kJ/mol

Reactant: CN(C)/C=C/c1ccncc1.O=[O+][O-]
Product: CN(C)/C=C/c1ccnc(OOO)c1
Barrier: 115 ± 9 kJ/mol
Reaction energy: -226 ± 4 kJ/mol